Computed reactions and their energies (electronic energies, gas phase; products apart; ±3 kJ/mol)

CCOC(C)(N)C(C)=O

| product | reaction energy (kJ/mol) |
|---|---|
| C/C(N)=C(/C)O.CC=O | 90 |
| CCO[C@]1(C)N[C@@]1(C)O | 92 |
| C=C.CC(=O)C(C)(N)O | 64 |
| C=C(O)C(C)(N)OCC | 46 |
| C.CCOC(=N)C(C)=O | 32 |

C=C(O)C(C)S/C(=C/O)SC

| product | reaction energy (kJ/mol) |
|---|---|
| C/C=C(\O)CC(O)C(=S)SC | -7 |

C#C/C(=C\C)C(C)=C=N

| product | reaction energy (kJ/mol) |
|---|---|
| C#C/C(CC)=C(\C)C#N | -108 |
| C=C1/C(=C\C)C1(C)C#N | -37 |